Easiest reactions found, calculated (gas phase, electronic energies; reactants and products apart; closed-shell steps only; ±0.7 kcal/mol)

Reactions of CPC(O)(Br)C(=C=O)CO
- Br.CPC(=O)C(=C=O)CO: reaction energy 3.4 kcal/mol; barrier 12.2 kcal/mol  (loss of hydrogen bromide)
- CP/C(Br)=C(/CO)C(=O)O: reaction energy -21.6 kcal/mol; barrier 41.8 kcal/mol  ([1,3] shift of a group)
- CPC(=O)Br.OC#CCO: reaction energy 38.6 kcal/mol; barrier 53.8 kcal/mol
- C=O.CPC(O)(Br)C#CO: reaction energy 52.8 kcal/mol; barrier 58.1 kcal/mol  (loss of formaldehyde)
- C=O.CPC(O)(Br)C=C=O: reaction energy 19.9 kcal/mol; barrier 68.0 kcal/mol  (loss of formaldehyde)
Reactions of S/C=C/C1=CNOC1
- S[C@@H]1C=C2CON[C@H]21: reaction energy 25.8 kcal/mol; barrier 43.8 kcal/mol  (ring closure (ring of 4))
- S=CCC1=CNOC1: reaction energy 4.6 kcal/mol; barrier 59.7 kcal/mol  ([1,3] hydrogen shift)
- S=C/C=C1\CNOC1: reaction energy 1.1 kcal/mol; barrier 59.7 kcal/mol  ([1,5] hydrogen shift)
- SC/C=C1\C=NOC1: reaction energy -12.7 kcal/mol; barrier 81.7 kcal/mol  ([1,5] hydrogen shift)
Reactions of COC(O)(F)Br.OC(F)OCF
- Br.COC(=O)F.OC(F)OCF: reaction energy -6.0 kcal/mol; barrier 6.1 kcal/mol  (loss of hydrogen bromide)
- CC(O)(F)OCF.OC(O)(F)Br: reaction energy -13.3 kcal/mol; barrier 101.1 kcal/mol
Reactions of C=CCOC(O)=C=CN
- C=CC/C(=C\N)C(=O)O: reaction energy -59.5 kcal/mol; barrier 22.0 kcal/mol  ([3,3] sigmatropic shift)
- C=CCOC(=O)/C=C/N: reaction energy -46.5 kcal/mol; barrier 26.3 kcal/mol  ([1,3] hydrogen shift)
- C=CCO.NC=C=C=O: reaction energy 0.7 kcal/mol; barrier 45.6 kcal/mol